Computed reactions, easiest found (gas phase, no zero-point energy; products apart; from a machine-learned potential)

reaction, barrier, reaction energy (kcal/mol)
[N-]=[N+]=NCS>>C1N=[SH]1.N#N  36.5 ± 0.4  +2.6 ± 0.3
[N-]=[N+]=NCS>>N#N.N=CS  38.3 ± 2.0  -54.6 ± 0.4
[N-]=[N+]=NCS>>C=S.[N-]=[N+]=N  38.7 ± 0.4  +20.6 ± 0.3
[N-]=[N+]=NCS>>C=N/N=N\S  41.9 ± 0.4  +16.8 ± 0.3
COC(=O)CN=[N+]=[N-]>>COC(=O)C=N.N#N  42.2 ± 2.1  -51.5 ± 0.6
COC(=O)CN=[N+]=[N-]>>COC(=O)/C=N\N=N  64.4 ± 0.6  +18.2 ± 0.6
COC(=O)CN=[N+]=[N-]>>C=N/N=N\C(=O)OC  66.8 ± 0.6  +19.4 ± 0.6
COC(=O)CN=[N+]=[N-]>>C#N.COC=O.N#N  70.2 ± 0.6  -40.2 ± 0.6
COC(=O)CN=[N+]=[N-]>>CO/C(O)=C\N=[N+]=[N-]  72.0 ± 0.6  +26.8 ± 0.6
COC(=O)CN=[N+]=[N-]>>COC1(N=[N+]=[N-])CO1  85.7 ± 0.6  +37.8 ± 0.6
N#CCCN=[N+]=[N-]>>C=NCC#N.N#N  44.8 ± 2.1  -43.0 ± 0.5
N#CCCN=[N+]=[N-]>>C=CC#N.[N-]=[N+]=N  47.5 ± 0.5  +17.8 ± 0.5
N#CCCN=[N+]=[N-]>>N#CC/C=N/N=N  61.2 ± 0.5  +12.8 ± 0.5
N#CCCN=[N+]=[N-]>>C=N/N=N\CC#N  73.4 ± 0.5  +23.0 ± 0.5
[N-]=[N+]=NCCCl>>N#N.N=CCCl  41.1 ± 2.1  -50.8 ± 0.4
[N-]=[N+]=NCCCl>>C=NCCl.N#N  46.3 ± 2.0  -46.0 ± 0.4
[N-]=[N+]=NCCCl>>C=CCl.[N-]=[N+]=N  49.1 ± 0.4  +19.2 ± 0.4
[N-]=[N+]=NCCCl>>N=N/N=C/CCl  60.9 ± 0.4  +12.6 ± 0.4
[N-]=[N+]=NCCCl>>C=CN=[N+]=[N-].Cl  64.6 ± 0.4  +15.1 ± 0.4
[N-]=[N+]=NCCCl>>N=N/N=C\CCl  67.6 ± 0.4  +14.8 ± 0.4
N#Cc1ccc(CN=[N+]=[N-])cc1>>N#Cc1ccc(C=N)cc1.N#N  39.5 ± 2.2  -55.1 ± 0.8
N#Cc1ccc(CN=[N+]=[N-])cc1>>C=Nc1ccc(C#N)cc1.N#N  40.7 ± 2.2  -46.0 ± 0.8
N#Cc1ccc(CN=[N+]=[N-])cc1>>C=C1C=CC(C#N)=CC1N=[N+]=[N-]  41.5 ± 0.8  +30.6 ± 0.8
N#Cc1ccc(CN=[N+]=[N-])cc1>>N#Cc1ccc(/C=N\N=N)cc1  63.4 ± 0.8  +12.5 ± 0.8
N#Cc1ccc(CN=[N+]=[N-])cc1>>N#CC1=C[C@H]2[C@@H](C=C1)[C@H]2N=[N+]=[N-]  77.7 ± 2.2  +35.9 ± 0.8
[N-]=[N+]=NCCc1ccccc1>>N#N.N=CCc1ccccc1  41.1 ± 2.1  -51.0 ± 0.8
[N-]=[N+]=NCCc1ccccc1>>C=NCc1ccccc1.N#N  44.4 ± 2.1  -42.0 ± 0.8
[N-]=[N+]=NCCc1ccccc1>>C=Cc1ccccc1.[N-]=[N+]=N  44.4 ± 0.8  +17.4 ± 0.8
COCN=[N+]=[N-]>>COC=N.N#N  37.8 ± 0.4  -63.8 ± 0.4
COCN=[N+]=[N-]>>C[O+]1C[N-]1.N#N  47.4 ± 2.0  +41.2 ± 0.4
COCN=[N+]=[N-]>>CO/C=N/N=N  53.4 ± 0.4  +0.6 ± 0.4
COCN=[N+]=[N-]>>C=N/N=N\OC  62.9 ± 0.4  +32.3 ± 0.4
COCN=[N+]=[N-]>>C=N[NH+]=[N-].C=O  74.5 ± 0.4  +45.8 ± 0.4
COCN=[N+]=[N-]>>C=O.CN=[N+]=[N-]  82.2 ± 0.6  +11.9 ± 0.4
Cc1ccc(CN=[N+]=[N-])cc1>>C=C1C=CC(C)=CC1N=[N+]=[N-]  39.4 ± 0.8  +29.1 ± 0.8
Cc1ccc(CN=[N+]=[N-])cc1>>Cc1ccc(C=N)cc1.N#N  40.2 ± 2.1  -54.9 ± 0.8
Cc1ccc(CN=[N+]=[N-])cc1>>Cc1ccc(/C=N\N=N)cc1  63.0 ± 0.8  +11.3 ± 0.8
Cc1ccc(CN=[N+]=[N-])cc1>>Cc1ccc2c(c1)NN=NC2  64.6 ± 0.8  -7.9 ± 0.8